Loss of carbon monoxide, calculated barrier and reaction energy (gas phase, electronic energies; products apart; closed-shell steps only)

(barrier, reaction energy; kcal/mol)
C=C1OCCP1C(=O)Br>>C=C1OCCP1Br.[C-]#[O+]  36.7 ± 0.6  -8.6 ± 0.6
CCC(Cl)(C#CO)C=O>>CCC(Cl)=C=CO.[C-]#[O+]  40.2 ± 0.7  -10.2 ± 0.7
CNCCSC=O>>CNCCS.[C-]#[O+]  61.9 ± 0.5  +6.7 ± 0.5
O=C=C(F)C1(Cl)CCC1>>FC1=C(Cl)CCC1.[C-]#[O+]  62.2 ± 0.6  -32.1 ± 0.6
CC1=C(OC=O)CC(S)C1>>CC1=C(O)CC(S)C1.[C-]#[O+]  63.6 ± 0.7  +7.5 ± 0.7
NC1CCSC1=O>>NC1CCS1.[C-]#[O+]  70.3 ± 0.5  +26.9 ± 0.5
CC(C)=C1COC1=C=O>>C=C(C)C1=COC1.[C-]#[O+]  72.5 ± 0.5  -9.5 ± 0.4
COC1CCC(=O)C(=O)C1=O>>COC1CCC(=O)C1=O.[C-]#[O+]  74.4 ± 2.1  -0.4 ± 0.4
C/C(=N/CO)C(=O)O>>C/C(O)=N/CO.[C-]#[O+]  74.9 ± 0.6  +6.0 ± 0.6